Computed reactant, transition state and product (gas phase, no zero-point energy; ±0.6 kcal/mol)

CSC(C[SiH](C)C)SC → CS.CS/C=C/[SiH](C)C (loss of methanethiol)

25
reactant, positions in Å
C 2.651 1.672 1.174
S 1.606 0.209 1.151
C 0.095 0.913 0.435
C -0.856 -0.235 0.110
Si -0.211 -1.482 -1.152
C -1.676 -2.430 -1.816
C 0.674 -0.580 -2.525
S -0.653 2.233 1.433
C -1.152 1.306 2.891
H 2.205 2.446 1.794
H 3.607 1.370 1.595
H 2.809 2.047 0.165
H 0.379 1.431 -0.484
H -1.781 0.195 -0.288
H -1.131 -0.762 1.027
H 0.717 -2.434 -0.504
H -2.221 -2.923 -1.009
H -1.362 -3.199 -2.522
H -2.371 -1.766 -2.330
H 1.030 -1.278 -3.283
H 0.015 0.138 -3.015
H 1.541 -0.043 -2.137
H -0.318 0.704 3.248
H -2.014 0.675 2.689
H -1.416 2.038 3.651

25
transition state, 59.3 kcal/mol above the reactant
C 2.309 1.887 2.078
S 1.676 0.205 2.156
C 1.009 0.065 0.612
C 0.026 -0.895 0.258
Si 0.042 -1.628 -1.473
C -1.685 -2.175 -1.890
C 0.650 -0.325 -2.658
S -1.292 1.794 0.433
C -1.732 1.393 2.145
H 1.464 2.559 1.930
H 2.807 2.091 3.021
H 3.020 1.986 1.262
H 1.354 0.779 -0.125
H -0.854 -0.035 0.138
H -0.255 -1.570 1.065
H 0.956 -2.794 -1.501
H -2.065 -2.887 -1.155
H -1.718 -2.655 -2.868
H -2.359 -1.317 -1.906
H 0.583 -0.684 -3.685
H 0.043 0.580 -2.576
H 1.689 -0.057 -2.470
H -0.960 0.788 2.628
H -2.667 0.835 2.165
H -1.874 2.309 2.716

25
product, 17.4 kcal/mol relative to the reactant
C 2.035 1.916 2.023
S 1.573 0.193 2.280
C 1.195 -0.269 0.637
C 0.582 -1.410 0.290
Si 0.241 -1.870 -1.476
C -1.590 -2.143 -1.716
C 0.854 -0.525 -2.615
S -1.559 2.155 0.356
C -1.980 1.695 2.056
H 1.201 2.476 1.607
H 2.294 2.318 3.000
H 2.902 1.986 1.371
H 1.520 0.449 -0.111
H -1.127 0.946 -0.019
H 0.277 -2.081 1.090
H 0.948 -3.135 -1.787
H -1.963 -2.920 -1.049
H -1.808 -2.448 -2.740
H -2.149 -1.229 -1.510
H 0.648 -0.795 -3.651
H 0.350 0.424 -2.417
H 1.928 -0.368 -2.520
H -1.122 1.257 2.559
H -2.821 1.009 2.077
H -2.262 2.616 2.561

Changing bonds at start, saddle and product (Å; atoms numbered as listed): C3–S8 1.82, 2.88, 3.68; C4–H14 1.09, 1.24, 2.93; S8–H14 2.90, 1.90, 1.34